Lowest calculated barriers found (gas phase, no zero-point energy; products apart; ±0.3 kcal/mol)

reaction, barrier, reaction energy (kcal/mol)
FC1NCS1>>C=[NH+]C(F)[S-]  33.7  +22.2
FC1NCS1>>C1=NCS1.F  39.4  +7.9
FC1NCS1>>F/C=[NH+]\C[S-]  41.4  +28.9